Calculated relative energies of isomers, kcal/mol (gas phase, electronic energies; best shapes found; ±0.6 kcal/mol)

| isomer | energy |
|---|---|
| C/C=N\C(O)=N/C=N | 0.0 |
| CC1=NC(O)=NNC1 | 6.1 |
| C[C@@H]1NC(=O)N2N[C@H]12 | 10.8 |
| CC(N=C=O)C1NN1 | 19.9 |
| C[C@@H]1N=C(O)N2N[C@H]12 | 23.7 |
| C[C@@H]1N[C@]2(O)N3[C@H]1N32 | 38.3 |